[1,2] hydrogen shift, calculated (gas phase, electronic energies; closed-shell steps only; from a machine-learned potential, ±0.7 kcal/mol)

(barrier, reaction energy; kcal/mol)
C=C1C[N+]#CC(C)[SiH-]1 → C=C1CN=C=C(C)[SiH2]1: 40.7, -17.2
CC1(SSC#CO)C[SiH2]1 → CC1(S[S+]=C=C[O-])C[SiH2]1: 57.5, +4.8
CO[C@@H]1C[C@H](Cl)N=C1C(C)=S → COC1CC(Cl)=[NH+]/C1=C(\C)[S-]: 66.3, +17.9
CCNN1C=C(C)CC1=S → CCN[N+]1=CC(C)=CC1[S-]: 52.5, +26.5
C=CC1=NCNC1=O → C=CC1=C([O-])[NH2+]C=N1: 72.8, +40.9
C[C@@H]1NN=C[C@H]1C(C)(C)F → C[C@@H]1N=[NH+][CH-][C@H]1C(C)(C)F: 67.9, +23.3